Isomers, calculated energies in eV (electronic energies, gas phase; best shapes found; from a machine-learned potential, ±0.03 eV)

isomer,energy
CC(=O)CCSC(C)=S,0.00
CC(=S)OC1(C)CCS1,0.55
C=C(CCS)OC(C)=S,0.87
C=C(S)OC1(C)CCS1,1.31